Calculated relative energies of isomers, kJ/mol (gas phase, no zero-point energy; best shapes found; machine-learned potential, ±2 kJ/mol)

C/C(=C\C(C)C)CF < C/C=C/CC(C)CF < C=CCCC(C)CF < C[C@H]1C[C@@H]1[C@H](C)CF
0, 3, 15, 27

C=C(N)C1=CCC1 < C/C(N)=C1\C=CC1 < C=CC=C=C(C)N < N[C@H]1C[C@]12C=CC2 < CC(N)C1=CC=C1
0, 11, 28, 79, 181